Calculated reaction energies (electronic energies, gas phase; reactants and products apart; closed-shell steps only; machine-learned potential, ±2 kJ/mol)

Reactions of CC1=CC(F)PC1

| product | reaction energy (kJ/mol) | kind |
|---|---|---|
| CC1=CC=PC1.F | 8 | loss of hydrogen fluoride |
| CC1=CC=[PH]=C1.F | 19 | loss of hydrogen fluoride |
| C=C(C)/C=C\PF | -5 |  |
| CC1(F)C=CPC1 | -13 | [1,3] shift of a group |
| C[C@@H]1CP2[C@H]1[C@@H]2F | 66 |  |

---

Reactions of CC(C)(ON)C1(Cl)CO1

| product | reaction energy (kJ/mol) | kind |
|---|---|---|
| CC(C)(ON)C(Cl)C=O | -86 |  |

---

Reactions of CCC1=CN1N.FC1=NOCS1

| product | reaction energy (kJ/mol) | kind |
|---|---|---|
| CC/C1=C\SCO/N=C(/F)N1N | -227 |  |

---

Reactions of C=CN(/C=N\N)N(C)C

| product | reaction energy (kJ/mol) | kind |
|---|---|---|
| C=C/N=C/N=N.CNC | 19 | loss of dimethylamine |
| C/C=N/C=N\N.C=NC | -47 |  |
| C/C=N\C=N/N.C=NC | -34 |  |